Calculated reactions (gas phase, electronic energies; closed-shell steps only; from a machine-learned potential)

C/N=C1\CSN1

| product | barrier (kJ/mol) | kind |
|---|---|---|
| C=C([N-]C)[NH+]=S | 180 ± 9 | ring opening |

---

CSC(C)C(=O)F

| product | barrier (kJ/mol) | kind |
|---|---|---|
| C/C=C(/O)F.C=S | 231 ± 2 |  |
| C/C=C(\O)F.C=S | 237 ± 2 |  |
| CSC(C)=C=O.F | 249 ± 2 | loss of hydrogen fluoride |
| C[C]SC.F.[C-]#[O+] | 329 ± 2 |  |
| CS/C(C)=C(\O)F | 330 ± 2 | [1,3] hydrogen shift |
| CS/C(C)=C(/O)F | 333 ± 2 | [1,3] hydrogen shift |